Calculated relative energies of isomers, eV (electronic energies, gas phase; best shapes found)

N[C@H]1CCCC[C@H]1N < C=CCCC(N)CN < NCC(N)CC1CC1
0.00, 1.01 ± 0.02, 1.20 ± 0.02

CC(=O)C/N=C(/C)CC(C)=O < CC(=O)/C=C/CNCC(C)=O < CC(=O)CC1CN1CC(C)=O < CC(=O)CC1CN1/C=C(\C)O < C=C(O)CN1CC1CC(C)=O
0.00, 0.43 ± 0.03, 0.84 ± 0.03, 1.30 ± 0.03, 1.36 ± 0.03

CC(=O)OC/C=N\c1ccco1 < CC(=O)OC1CN1c1ccco1 < CC(=O)O[C@H]1C[C@H]2C=CC(=N1)O2 < CC(=O)O[C@]12CN1[C@]21C=CCO1
0.00, 0.69 ± 0.04, 1.42 ± 0.04, 1.94 ± 0.04

CC1=NOCC=C1CO < CC1=NO[C@H]2C[C@@]12CO < CC1=C(CO)C=CON1 < C=C/C(CO)=C(/C)N=O
0.00, 0.24 ± 0.03, 0.49 ± 0.03, 0.98 ± 0.03

O=NOC/C=N\c1ccc(C(F)(F)F)cc1 < O=[N+]([O-])C1CN1c1ccc(C(F)(F)F)cc1 < O=NOC1CN1c1ccc(C(F)(F)F)cc1 < [O-]/[N+]1=C\CN=C=C/C=C(C(F)(F)F)\C=C/O1
0.00, 0.51 ± 0.05, 0.53 ± 0.05, 2.92 ± 0.05

CCCNP=O < OP1CCCN1 < CCC/N=P\O < [O-]P1CCC[NH2+]1
0.00, 0.13 ± 0.02, 0.71 ± 0.02, 0.72 ± 0.02